Isomers by computed energy, kJ/mol (gas phase, no zero-point energy; best shapes found; machine-learned potential)

O=C=C1C(=O)NC1=O  0
O=C=NC(=C=O)C=O  33 ± 2
O=C=C1NC(=O)C1=O  119 ± 2
O=C=C1N=C(O)C1=O  171 ± 2
N=C1C(=O)C(=O)C1=O  179 ± 9
O=C=C=NC(O)=C=O  295 ± 2
O=C1NC2=C1OC2=O  361 ± 2